Partners for CCC1=CC(=O)NC1=O: lowest calculated barriers found (electronic energies, gas phase; relative to separate molecules; ±3 kJ/mol)

| partner | products | barrier (kJ/mol) | reaction energy (kJ/mol) |
|---|---|---|---|
| hydrogen bromide | CCC1=CC(O)(Br)NC1=O | 60 | 12 |
| 1-methoxybutadiene | CC[C@]12CC=C[C@@H](OC)[C@H]1C(=O)NC2=O | 67 | -155 |
| formic acid | CCC1=CC(=O)NC1(O)OC=O | 72 | 10 |
| hydrogen sulfide | CCC1=CC(O)(S)NC1=O | 140 | 15 |
| hydroxylamine | CCC1=CC(=O)NC1(O)NO | 148 | -8 |